Isomers, calculated energies in kJ/mol (gas phase, no zero-point energy; best shapes found)

isomer,energy
C[C@@H]1C[C@H](S)B(O)[C@H]1C,0
C=C1[BH-]([OH2+])C(S)CC1C,186 ± 3
CC1CC(S)[BH-]2[OH+]C21C,194 ± 3

isomer,energy
O=C1CCC=C1COCBr,0
C=C/C=C(\C=O)COCBr,102 ± 3
CC1C=C(COCBr)C1=O,111 ± 3
C/C=C\C(=C=O)COCBr,112 ± 3

isomer,energy
CC1=C(CN)C(=N)CS1,0
C[C@@]12NC[C@@H]1C(=N)CS2,64 ± 3
CS[C@]1(C)NC[C@@H]1C#N,74 ± 3
C=C1NCC=C(N)CS1,76 ± 3
CC1=NCC1C(=N)CS,119 ± 3

isomer,energy
C/N=N/C1(C)SC=NC=C1C,0
C=C1[C@@H]2N=CS[C@@]1(C)NN2C,9 ± 3
C=C1C=NCSC1(C)/N=N/C,27 ± 3
C/N=N/C(C)=C(C)\C=N/C=S,68 ± 3
C=C1[C@@H]2N=CS[C@@]1(C)N2NC,85 ± 3
C=C1C=NC=[S+]C1(C)[N-]NC,126 ± 9

isomer,energy
CC(C)ONC(=O)F,0
CC(CC(=O)F)ON,15 ± 2
C[C@@H]1C[C@](O)(F)NO1,22 ± 2
C=CCC(O)(F)NO,63 ± 2

isomer,energy
C=CC(CN)N(O)C(C)=O,0
CC(=O)N(O)[C@@H]1CN[C@@H]1C,21 ± 3
C=C1OCCC(CN)N1O,46 ± 3
C/C(=N\O)OC/C=C/CN,49 ± 3